Reactions found by calculation (electronic energies, gas phase; ±0.6 kcal/mol)

N[C@@H]1O[CH2:1][S:2][C@H:3]1C#[C:4]Cl>>NC(O[CH:1]=[S:2])[CH:3]=C=[CH:4]Cl
broken C1–H5, S2–C3; formed C4–H5
barrier 46 kcal/mol, ΔE = -2 kcal/mol

Cl[C:4]#C[C@@H:3]1SCO[C@H:2]1[NH2:1]>>Cl[CH:4]=C=[CH:3]SCO[CH:2]=[NH:1]
broken N1–H5, C2–C3; formed C4–H5
barrier 48 kcal/mol, ΔE = +3 kcal/mol